Easiest reactions found, calculated (gas phase, no zero-point energy; machine-learned potential, ±1.5 kJ/mol)

From CC1=C[C@@H]2O[C@]2(C)[C@H]1C
* CC1=C(C)C(C)(O)C=C1, Ea = 225 kJ/mol, reaction energy -53 kJ/mol
* C=C1[C@@H](C)C(C)=C[C@@H]1O, Ea = 255 kJ/mol, reaction energy -34 kJ/mol
* CC1=C(C)C(C)C=CO1, Ea = 275 kJ/mol, reaction energy -41 kJ/mol
* CC1=C(C)C(C)OC=C1, Ea = 277 kJ/mol, reaction energy -39 kJ/mol